Lowest calculated barriers found (gas phase, no zero-point energy; products apart; closed-shell steps only)

reaction, reaction energy, barrier (kJ/mol)
CCC(C)/C=C\CN(C)C >> C/C=C/C=C/N(C)C.CC  49 ± 3  309 ± 9
CCC(C)/C=C\CN(C)C >> C.C=C(C)/C=C\CN(C)C  76 ± 3  423 ± 9
CCC(C)/C=C\CN(C)C >> C/C=C\C(C)(CC)N(C)C  14 ± 3  441 ± 9
O=NC1(Cl)C=C2CN21 >> O=N/C(Cl)=C\C1=NC1  -207 ± 3  28 ± 2
O=NC1(Cl)C=C2CN21 >> C=C1N=C(Cl)C1N=O  -264 ± 3  55 ± 9
C[C@@H]1[NH2+][BH2-][C@](C)(Br)[C@H]1F >> Br.C=C1[BH2-][NH2+][C@@H](C)[C@@H]1F  114 ± 3  150 ± 3
C[C@@H]1[NH2+][BH2-][C@](C)(Br)[C@H]1F >> C[C@@H]1NB[C@](C)(Br)[C@H]1F.[H][H]  22 ± 3  192 ± 3
C=C=C(CCC)C(O)OC >> C=C=C(C=O)CCC.CO  37 ± 2  182 ± 2
C=C=C(CCC)C(O)OC >> C=C/C(=C/O)CCC.C=O  0 ± 2  198 ± 2
C=C=C(CCC)C(O)OC >> C=C.C=CC(=C)C(O)OC  60 ± 2  232 ± 2
C=C=C(CCC)C(O)OC >> C=CC.CC#CC(O)OC  107 ± 2  244 ± 2
C=C=C(CCC)C(O)OC >> C=C[C@@]1(CCC)O[C@H]1OC  -1 ± 2  274 ± 2
C=C=C(CCC)C(O)OC >> C=C=CCCC.COC=O  5 ± 2  315 ± 2